Computed reactions and barriers (electronic energies, gas phase; relative to separate molecules; products apart, ions in contact; from a machine-learned potential, ±0.7 kcal/mol)

reactant: CC/C(N)=[N:2]/N.CC1C(O)=C1[SH:1]
product: CC/C(N)=[NH+:2]/N.CC1C(O)=C1[S-:1]
bonds: broken S1–H3; formed H3–N2
barrier: 1.5 kcal/mol
reaction energy: -1.5 kcal/mol

reactant: O=[C:2]=[C:3]=C(O)Br.OCOC(Br)=[NH:1]
product: O=[C:2](/[N:1]=C(/Br)OCO)/[CH:3]=C(/O)Br
bonds: broken N1–H4; formed N1–C2, H4–C3
barrier: 33.6 kcal/mol
reaction energy: -29.2 kcal/mol

reactant: C[C:1]1([Cl:2])C=C[CH2:3]C=C1
product: C[c:1]1cc[cH:3]cc1.[ClH:2]
bonds: broken C1–Cl2, C3–H4; formed Cl2–H4
barrier: 27.4 kcal/mol
reaction energy: -15.4 kcal/mol

reactant: C1=C[C:2]([CH3:1])([Cl:3])C=CC1
product: C1=C[C:2](=[CH2:1])C=CC1.[ClH:3]
bonds: broken C1–H4, C2–Cl3; formed Cl3–H4
barrier: 37.7 kcal/mol
reaction energy: 12.7 kcal/mol

reactant: Cl[C:2]1([CH3:1])C=C[CH2:3]C=C1
product: Cl[c:2]1cc[cH:3]cc1.[CH4:1]
bonds: broken C1–C2, C3–H4; formed C1–H4
barrier: 70.2 kcal/mol
reaction energy: -11.6 kcal/mol

reactant: C[C@H]1CN=[C:2]([CH3:1])[C@@H:3](N=[O:4])C1
product: CC(CN=[C:2]=[CH2:1])C/[CH:3]=N/[OH:4]
bonds: broken C1–H5, C2–C3; formed O4–H5
barrier: 49.2 kcal/mol
reaction energy: 14.2 kcal/mol

reactant: CC1=NC[C@H](C)C[C@@H:1]1N=[O:2]
product: CC1=NCC(C)C/[C:1]1=N/[OH:2]
bonds: broken C1–H3; formed O2–H3
barrier: 58.5 kcal/mol
reaction energy: -16.2 kcal/mol

reactant: C[C@@H]1C[C@H](N=O)C([CH3:1])=[N:2]C1
product: C[C@@H]1C[C@H](N=O)C(=[CH2:1])[NH:2]C1
bonds: broken C1–H3; formed N2–H3
barrier: 66.6 kcal/mol
reaction energy: 5.7 kcal/mol

reactant: C[C:1]1=N[CH2:2][C@H:3]([CH3:4])C[C@@H]1N=O
product: C[C@@H:1](N=[CH2:2])[C@H](C[CH:3]=[CH2:4])N=O
bonds: broken C2–C3, C4–H5; formed C1–H5
barrier: 76.4 kcal/mol
reaction energy: 27.8 kcal/mol

reactant: C[C:1]1=N[CH2:2][C@@H:3](C)[CH2:4][C@H]1N=O
product: C[C@H:1](N=[CH2:2])[C@H](N=O)/[CH:4]=[CH:3]/C
bonds: broken C2–C3, C4–H5; formed C1–H5
barrier: 92.9 kcal/mol
reaction energy: 25.5 kcal/mol